Easiest computed reactions found for C=C=CS, by partner (gas phase, no zero-point energy; relative to separate molecules; machine-learned potential, ±0.5 kcal/mol)

- 1-methoxybutadiene → C=C1CC=C[C@H](OC)[C@H]1S (barrier 20 kcal/mol, reaction energy -52 kcal/mol)
- hydrogen sulfide → [CH2-]/C(S)=C/[SH2+] (barrier 37 kcal/mol, reaction energy +24 kcal/mol)
- methylborane → C/[BH-]=C(/C)C=[SH+] (barrier -4 kcal/mol, reaction energy -54 kcal/mol)
- formic acid → C=C(C=S)C(O)O (barrier 27 kcal/mol, reaction energy -18 kcal/mol)
- hydrazine → [CH2-]/C(=C/S)[NH2+]N (barrier 19 kcal/mol, reaction energy +10 kcal/mol)
- phosphaethene → CPCC#CS (barrier 15 kcal/mol, reaction energy -31 kcal/mol)
- methylamine → C=[C-]C(S)[NH2+]C (barrier 38 kcal/mol, reaction energy +33 kcal/mol)